Lowest calculated barriers found (electronic energies, gas phase; relative to separate molecules; from a machine-learned potential, ±3 kJ/mol)

product, barrier, reaction energy (kJ/mol)

# C=C(C)NO.C=NCC(C)=S
CC(=S)/C=N\CCC(C)NO	145	-84  (addition)
CC(=S)/C=N\CC(C)(C)NO	145	-100  (addition)
C=C(C)N(O)CNCC(C)=S	171	-74  (addition)